Calculated reactions, lowest barriers found (gas phase, no zero-point energy; products apart; machine-learned potential)

Start: C/N=C/OC(C)N
* CC=N.CNC=O, reaction energy 0.26 ± 0.02 eV, barrier 1.13 ± 0.02 eV
* C=CN.CNC=O, reaction energy 0.39 ± 0.02 eV, barrier 1.67 ± 0.02 eV
* CC(N)N(C)C=O, reaction energy -0.49 ± 0.02 eV, barrier 1.73 ± 0.02 eV  ([1,3] shift of a group)
* C=CO/C=N/C.N, reaction energy 1.10 ± 0.02 eV, barrier 3.31 ± 0.02 eV  (loss of ammonia)
* C.C/N=C/OC=N, reaction energy 0.86 ± 0.02 eV, barrier 4.72 ± 0.02 eV  (loss of methane)

---

Start: CC1=C(Cl)C(=N)C(O)O1
* CC(=O)/C(Cl)=C(/N)C=O, reaction energy -0.26 ± 0.03 eV, barrier 1.08 ± 0.03 eV
* CC(=O)C(Cl)C(=N)C=O, reaction energy 0.13 ± 0.03 eV, barrier 2.22 ± 0.03 eV
* CC(OC=O)C(Cl)=C=N, reaction energy 0.68 ± 0.03 eV, barrier 3.67 ± 0.09 eV